Calculated relative energies of isomers, kcal/mol (gas phase, electronic energies; best shapes found; from a machine-learned potential, ±0.5 kcal/mol)

C=C(F)C(F)Br  0
C/C(F)=C(\F)Br  2
FC/C=C(/F)Br  3
F[C@H]1C[C@]1(F)Br  15

---

C=C[Si](N)(N)N  0
C=C[SiH](N)NN  61
C=C[Si-](N)[NH2+]N  96
C=C[Si-](N)N[NH3+]  111

---

CCN(N)C(=S)C(C)O  0
CC(O)C(=S)CCNN  13
C[C@H](O)[C@]1(S)CCN1N  16

---

O=c1[nH]c(=O)c(Br)c(Cl)o1  0
O=c1nc(O)c(Br)c(Cl)o1  11
O=C=N/C(O)=C(/Br)C(=O)Cl  15
O=C1N=C(O)/C(=C(/Cl)Br)O1  17

---

NS(=O)(=O)COC(F)(F)F  0
N=S(=O)(O)COC(F)(F)F  26
NS(=O)(O)=COC(F)(F)F  49
NS1(=O)(OC(F)(F)F)CO1  55

---

C[C@]1(O)CC(=N)C(=O)[C@H]1O  0
CC(=N)C(=O)C(O)C(C)=O  5
C=C(N)C(=O)C(O)C(C)=O  6
CC(=O)CC(=N)/C(O)=C/O  9
C[C@]1(O)C[C@@]2(N)O[C@@H]1C2=O  20
C[C@@]12CC(=N)[C@@](O)(O1)[C@H]2O  24

---

C=C(OC)C(N)=S  0
C=C(N)C(=S)OC  2
C=C([S-])C(=[NH2+])OC  19
C=C1SC1(N)OC  25
COC1(N)CC1=S  39
CO[C@]12C[C@]1(S)N2  64

---

N=C(O)CCCS  0
OC1CCCSN1  5
CCCSNC=O  5
NSCCCC=O  15

---

C=CC(F)/C=N/N  0
C=CC(F)/C=N\N  1
C[C@H]1[C@@H](F)[C@H]1N=N  18

---

NCCS(N)(=O)=O  0
N=S(=O)(O)CCN  25
NS(=O)([O-])=CC[NH3+]  39
NCC=S(N)(=O)O  48
NS1(=O)(O)CCN1  54